Computed reactions, easiest found (gas phase, electronic energies; relative to separate molecules; products apart, ions in contact; closed-shell steps only)

**CC#CC(Cl)CC(=O)OC**
→ CC#C/C=C/C(=O)OC.Cl: ΔE = 51 ± 3 kJ/mol   barrier 220 ± 3 kJ/mol  (loss of hydrogen chloride)
→ C=C=C=CCC(=O)OC.Cl: ΔE = 113 ± 3 kJ/mol   barrier 245 ± 3 kJ/mol  (loss of hydrogen chloride)
→ CC#CC(Cl)/C=C(\O)OC: ΔE = 104 ± 3 kJ/mol   barrier 311 ± 3 kJ/mol  ([1,3] hydrogen shift)
→ CC#C[C@]1(Cl)C[C@@]1(O)OC: ΔE = 162 ± 3 kJ/mol   barrier 352 ± 3 kJ/mol
→ COC1CC(Cl)=C=C(C)O1: ΔE = 160 ± 3 kJ/mol   barrier 378 ± 3 kJ/mol
→ COC1=CC(Cl)C=C(C)O1: ΔE = -25 ± 3 kJ/mol   barrier 393 ± 3 kJ/mol
→ C=C=C1O[C@H](OC)C[C@H]1Cl: ΔE = 84 ± 3 kJ/mol   barrier 458 ± 3 kJ/mol

**Cl[C@H]1[C@@H]2NSS[Si@H]1NO2**
→ ON[Si@@H]1SSN=C[C@@H]1Cl: ΔE = 8 ± 3 kJ/mol   barrier 196 ± 3 kJ/mol
→ Cl[C@H]1[C@@H]2NSS[Si-]1[NH2+]O2: ΔE = 60 ± 3 kJ/mol   barrier 234 ± 3 kJ/mol  ([1,2] hydrogen shift)
→ N/[Si](=C\Cl)SSNC=O: ΔE = -98 ± 3 kJ/mol   barrier 259 ± 3 kJ/mol

**O=[N+]([O-])CCCl.P**
→ ClCCN1O[PH3]O1: ΔE = -6 ± 2 kJ/mol   barrier 129 ± 2 kJ/mol  ([3+1] cycloaddition)
→ ON(CCCl)OP: ΔE = -40 ± 2 kJ/mol   barrier 160 ± 9 kJ/mol  (addition)
→ O=NCCCl.O=[PH3]: ΔE = -72 ± 2 kJ/mol   barrier 168 ± 9 kJ/mol  (substitution at oxygen)
→ [O-][N+](O)(P)CCCl: ΔE = 28 ± 2 kJ/mol   barrier 290 ± 3 kJ/mol  (addition)

**CC(C)NC(C)(C)Br**
→ CC(C)=[NH+]C(C)C.[Br-]: ΔE = 2 ± 3 kJ/mol   barrier 53 ± 3 kJ/mol  (dissociation)
→ CC(C)=N.CC(C)Br: ΔE = 66 ± 2 kJ/mol   barrier 277 ± 3 kJ/mol
→ C=C(C)[NH2+]C(C)C.[Br-]: ΔE = 61 ± 3 kJ/mol   barrier 305 ± 2 kJ/mol  (loss of bromide)
→ C=CC.CC(C)(N)Br: ΔE = 84 ± 2 kJ/mol   barrier 349 ± 2 kJ/mol  (loss of propene)

**C#N.CC(Cl)[Si](C)(C)C**
→ CC(/N=C\Cl)[Si](C)(C)C: ΔE = -30 ± 3 kJ/mol   barrier 251 ± 3 kJ/mol
→ [CH]N(C(C)Cl)[Si](C)(C)C: ΔE = 92 ± 3 kJ/mol   barrier 261 ± 3 kJ/mol
→ CC(Cl)/C=N\[Si](C)(C)C: ΔE = -78 ± 3 kJ/mol   barrier 306 ± 3 kJ/mol
→ CC(Cl)[Si](C)(C)CC=N: ΔE = -32 ± 3 kJ/mol   barrier 384 ± 3 kJ/mol  (addition)
→ C[Si](C)(C)C(Cl)CC=N: ΔE = -32 ± 3 kJ/mol   barrier 400 ± 3 kJ/mol  (addition)

**C#N.C[Si](C)(C)CCCl**
→ C[Si](C)(C)/N=C\CCCl: ΔE = -72 ± 3 kJ/mol   barrier 296 ± 3 kJ/mol
→ C/C=N\[Si](C)(C)CCCl: ΔE = -73 ± 3 kJ/mol   barrier 297 ± 3 kJ/mol
→ C[Si](C)(C)C(C=N)CCl: ΔE = -41 ± 3 kJ/mol   barrier 374 ± 3 kJ/mol  (addition)
→ C[Si](C)(CC=N)CCCl: ΔE = -39 ± 3 kJ/mol   barrier 380 ± 3 kJ/mol  (addition)
→ C[Si](C)(C)CC(Cl)C=N: ΔE = -40 ± 3 kJ/mol   barrier 381 ± 3 kJ/mol  (addition)

**CCCl.CO**
→ CCOC.Cl: ΔE = 9 ± 1 kJ/mol   barrier 223 ± 2 kJ/mol
→ CCCO.Cl: ΔE = -29 ± 1 kJ/mol   barrier 304 ± 2 kJ/mol
→ CCCCl.O: ΔE = -61 ± 1 kJ/mol   barrier 413 ± 8 kJ/mol
→ COCCCl.[H][H]: ΔE = 90 ± 1 kJ/mol   barrier 461 ± 1 kJ/mol

**C=C/C=C\OC.CC(S)Cl**
→ CO/C=C\[C@H](C)S[C@@H](C)Cl: ΔE = -87 ± 3 kJ/mol   barrier 168 ± 9 kJ/mol  (addition)
→ COC/C=C/CSC(C)Cl: ΔE = -74 ± 3 kJ/mol   barrier 210 ± 3 kJ/mol  (addition)

**CC1C=C(Cl)O1.N=CNCCCl**
→ C[C@H]1C[C@](Cl)(N/C=N\CCCl)O1: ΔE = -108 ± 4 kJ/mol   barrier 188 ± 4 kJ/mol  (addition)
→ CC1=CC(Cl)(NCNCCCl)O1: ΔE = -43 ± 4 kJ/mol   barrier 220 ± 4 kJ/mol  (addition)
→ C[C@H]1C[C@](Cl)(/N=C\NCCCl)O1: ΔE = -117 ± 4 kJ/mol   barrier 224 ± 4 kJ/mol  (addition)

**CCCC(Cl)C(=O)OC**
→ CC/C=C/C(=O)OC.Cl: ΔE = 56 ± 3 kJ/mol   barrier 250 ± 3 kJ/mol  (loss of hydrogen chloride)
→ CCC/C(Cl)=C(\O)OC: ΔE = 114 ± 3 kJ/mol   barrier 310 ± 3 kJ/mol  ([1,3] hydrogen shift)
→ CCCC(Cl)=C=O.CO: ΔE = 195 ± 3 kJ/mol   barrier 331 ± 3 kJ/mol  (loss of methanol)
→ CCCC(OC)C(=O)Cl: ΔE = 53 ± 3 kJ/mol   barrier 356 ± 3 kJ/mol
→ CO[C@H]1O[C@@H](C)C[C@H]1Cl: ΔE = 62 ± 3 kJ/mol   barrier 429 ± 9 kJ/mol
→ C=O.CCCC(Cl)[C]O: ΔE = 338 ± 3 kJ/mol   barrier 454 ± 3 kJ/mol  (loss of formaldehyde)

**[C-]#[N+]CC=C**
→ C=CCC#N: ΔE = -96 ± 2 kJ/mol   barrier 163 ± 1 kJ/mol  ([1,2] shift of a group)
→ C=CC1C=N1: ΔE = 81 ± 2 kJ/mol   barrier 250 ± 1 kJ/mol
→ C1=CCN=C1: ΔE = -95 ± 2 kJ/mol   barrier 263 ± 2 kJ/mol
→ C#C.C#[N+][CH2-]: ΔE = 348 ± 1 kJ/mol   barrier 364 ± 2 kJ/mol  (loss of acetylene)

**CN(CO)SC(=O)O**
→ CN(S)CO.O=C=O: ΔE = -14 ± 2 kJ/mol   barrier 200 ± 2 kJ/mol  (loss of carbon dioxide)
→ C=O.CNSC(=O)O: ΔE = 78 ± 2 kJ/mol   barrier 201 ± 2 kJ/mol  (loss of formaldehyde)
→ CN1COC(O)(O)S1: ΔE = 54 ± 3 kJ/mol   barrier 219 ± 2 kJ/mol
→ C/[N+]([S-])=C\O.O=CO: ΔE = 119 ± 2 kJ/mol   barrier 229 ± 2 kJ/mol  (loss of formic acid)
→ C=NCO.OC(O)=S: ΔE = 84 ± 2 kJ/mol   barrier 259 ± 3 kJ/mol
→ C/N=C\O.OC(O)=S: ΔE = 39 ± 2 kJ/mol   barrier 261 ± 2 kJ/mol
→ C/N=C\O.O=C(O)S: ΔE = 18 ± 2 kJ/mol   barrier 276 ± 9 kJ/mol